Isomers by computed energy, kcal/mol (gas phase, electronic energies; best shapes found; ±0.7 kcal/mol)

| isomer | energy |
|---|---|
| CC[C@]1(N)[C@H](N)CC[Si@@H]1F | 0 |
| N[C@@H]1CC[Si@@H](N)[C@H]1CCF | 23 |
| N[C@@H]1CC[SiH2][C@]1(N)CCF | 53 |
| CC[SiH2]C(N)(C=N)CCF | 63 |
| N=CCC[SiH2][C-]([NH3+])CCF | 107 |
| N[C-]1CC[SiH2]C1([NH3+])CCF | 121 |

---

| isomer | energy |
|---|---|
| C/C(N=O)=C(\S)CCC=O | 0 |
| C/C(N=O)=C(/S)CCC=O | 1 |
| CC1(N=O)OCCCC1=S | 3 |
| CC1(N=O)OCCC=C1S | 4 |
| C/C(=N/O)OCCC=C=S | 8 |
| C=CCC(=S)C(C)(O)N=O | 13 |
| C=C(N=O)C(=S)CCCO | 20 |

---

| isomer | energy |
|---|---|
| N#Cc1ccc(C2=CC=CC2)cc1 | 0 |
| N#Cc1ccc(C2C=CC=C2)cc1 | 6 |
| N#CC1=C[C@@H]2[C@@H]3C=C[C@H]4[C@@H]3[C@@]24C=C1 | 65 |

---

| isomer | energy |
|---|---|
| CC1=C[C@@H](C)[C@@H](C)[C@H]1Cl | 0 |
| C/C=C(C)\C=C(\C)CCl | 17 |
| CC/C(C)=C\C(C)=C\Cl | 18 |

---

| isomer | energy |
|---|---|
| SC1=C(Br)CCC1 | 0 |
| CC/C=C(\Br)C=S | 16 |
| CCCC(Br)=C=S | 23 |
| C[C@@H]1C[C@@]1(Br)C=S | 24 |

---

| isomer | energy |
|---|---|
| CP(C)CC(=O)N=[N+]=[N-] | 0 |
| C/N=N\N1C(=O)CP1C | 6 |
| CP(C)Cc1nnno1 | 13 |
| CP1(C)=NN=NC(=O)C1 | 15 |